Addition, calculated reaction energy (electronic energies, gas phase; relative to separate molecules; closed-shell steps only; from a machine-learned potential, ±0.8 kcal/mol)

reaction energy in kcal/mol
FC1=CCC1Cl.FCC#CON1OO1 | FC=C=C(ON1OO1)[C@H]1C[C@@H](Cl)[C@@H]1F | -42.8
CP1SC1C#N.N/C(=C\Cl)CS | CP1S[C@H]1C(=N)[C@@H](Cl)C(=N)CS | -8.0
FC1=CCC1Cl.FCC#CON1OO1 | FC=C=C(ON1OO1)[C@]1(F)CC[C@H]1Cl | -39.8
C/C=C1/OS1.C=C(N)PF | CCC1(C/C(N)=P\F)OS1 | -41.7
CC(S)NS.NCC(O)N=O | CC(S)N(S)[NH+]([O-])C(O)CN | 2.9
CP1CC1=C=O.C[C@H]1S[C@@]1(N)F | C[C@H]1S[C@]1(F)NC(=O)[C@@H]1CP1C | -43.8
C/N=C(/F)CN.C=C1CC(O)O1 | C=N[C@](F)(CN)C[C@@H]1C[C@H](O)O1 | -17.9
CC(N)C=S.O=C=NC(S)S | C[C@H](N)[C@@H](S)C(=O)N=C(S)S | -23.6
CC1=C(F)C1Cl.O=c1so/c(=N/O)s1 | CC1=C(Cl)[C@]1(F)N(O)[C@@H]1OSC(=O)S1 | -19.3
C=N/C(C)=C/S.C[C@H]1C2=N[C@@]21Cl | C=N[C@H](C)[C@@H](S)N1C2=C(C)[C@]21Cl | 6.3
C=C(Cl)OCO.FCC1CC=N1 | C[C@](Cl)(OCO)N1C=C[C@@H]1CF | -21.2
C[C@H](S)[C@@H](N)Cl.O/C=C(/O)C=S | C[C@H](SS/C=C(/O)CO)[C@@H](N)Cl | -15.6
FCNS.NNC(N)C=O | NN[C@H](N)[C@@H](O)N(S)CF | -14.9
C=CCCOC.CO/C(N)=C\N | COC/C=C/C[C@H](N)[C@H](N)OC | -22.4
C=C=C1OC1F.OCC1CSC1 | C=C[C@]1(OCC2CSC2)O[C@@H]1F | -47.6
CS[C@H]1C[C@@H]1O.O=C(S)Cl | CS[C@H]1C[C@@H]1O[C@](O)(S)Cl | 0.5
C#C[C@]12O[C@H]1P2.O/C=N/C1CN1 | C=C([C@@H](O)/N=C1/CN1)[C@]12O[C@H]1P2 | -24.2
NC(O)S.NCC(=O)NO | NC[C@](O)(NO)N[C@@H](O)S | -0.1
COCC#CN.FCNS | COCC([C]N)N(S)CF | -3.3
C=C=CN.COn1nc[nH]o[nH]1 | C#CC(N)N1CNONN1OC | -8.5
C=C=NC1CC1.NC1OC(=O)O1 | C/C(=N/C1CC1)NC1OC(=O)O1 | -32.9
CO/C(Br)=C/F.N=CC(O)CO | CO[C@H](Br)[C@@H](F)OC[C@H](O)C=N | -28.2
C#C/C(N)=C/C.C=NC1(S)CS1 | C=N[C@]1(S)S[C@@H]1C=C=C(N)CC | -25.2
C/C=C\S[SiH3].CPN(C)CS | CC(CPN(C)CS)CS[SiH3] | -22.2
C=C(N)OCO.S=C=NC1CC1 | N[C@H](C[C@H]1C[C@H]1N=C=S)OCO | -22.8